Computed reactions, easiest found (gas phase, no zero-point energy; reactants and products apart; closed-shell steps only; from a machine-learned potential)

Start: CC(CN(C)O)N=N
- C/N=C/C(C)N=N.O: barrier 62.4 ± 0.6 kcal/mol; ΔE = -21.9 ± 0.6 kcal/mol  (loss of water)
- C=NCC(C)N=N.O: barrier 64.4 ± 0.6 kcal/mol; ΔE = -19.8 ± 0.6 kcal/mol  (loss of water)
- C/C(CN(C)O)=N\N: barrier 70.9 ± 0.6 kcal/mol; ΔE = -5.9 ± 0.6 kcal/mol  ([1,3] hydrogen shift)
- CC(C)N=N.CN=O: barrier 108.9 ± 0.6 kcal/mol; ΔE = 22.0 ± 0.6 kcal/mol

---

Start: C/C(N)=C1/CNC(S)=C=N1
- C/C(N)=C1/CNC(=S)C=N1: barrier 9.3 ± 0.7 kcal/mol; ΔE = -61.4 ± 0.7 kcal/mol  ([1,3] hydrogen shift)
- C/C(N)=C1/C[NH2+]C([S-])=C=N1: barrier 30.0 ± 0.7 kcal/mol; ΔE = 11.8 ± 2.1 kcal/mol  ([1,3] hydrogen shift)
- C=C(N)C1=NC=C(S)NC1: barrier 61.0 ± 0.7 kcal/mol; ΔE = -46.7 ± 0.7 kcal/mol  ([1,5] hydrogen shift)
- CC(=N)C1=NC=C(S)NC1: barrier 74.4 ± 0.8 kcal/mol; ΔE = -50.8 ± 0.7 kcal/mol  ([1,5] hydrogen shift)

---

Start: CC=C=C(O)[SiH](C)C[SiH3]
- CC=C=C1O[SiH2]C[SiH]1C.[H][H]: barrier 45.6 ± 0.6 kcal/mol; ΔE = -8.9 ± 0.6 kcal/mol  (loss of hydrogen)
- CCC1=C(O)[SiH](C)C[SiH2]1: barrier 51.1 ± 0.7 kcal/mol; ΔE = -39.0 ± 0.6 kcal/mol
- C/C=C\C(=O)[SiH](C)C[SiH3]: barrier 51.5 ± 0.6 kcal/mol; ΔE = -15.7 ± 0.6 kcal/mol  ([1,3] hydrogen shift)
- CC=C=C[Si](C)(O)C[SiH3]: barrier 54.7 ± 0.6 kcal/mol; ΔE = -45.7 ± 0.6 kcal/mol
- CCC1=C(O)[Si]1(C)C[SiH3]: barrier 58.5 ± 0.7 kcal/mol; ΔE = -2.1 ± 0.6 kcal/mol
- CCC(=C=O)[SiH](C)C[SiH3]: barrier 62.2 ± 0.7 kcal/mol; ΔE = -27.3 ± 0.6 kcal/mol
- CC=C=C(O[SiH3])[SiH](C)C: barrier 62.7 ± 0.6 kcal/mol; ΔE = -19.4 ± 0.6 kcal/mol

---

Start: CC(C)C(C)(O)Cl
- CC(=O)C(C)C.Cl: barrier 31.3 ± 0.5 kcal/mol; ΔE = 8.7 ± 0.5 kcal/mol  (loss of hydrogen chloride)
- CC(C)=C(C)O.Cl: barrier 38.1 ± 0.5 kcal/mol; ΔE = 19.6 ± 0.5 kcal/mol  (loss of hydrogen chloride)
- C=C(Cl)C(C)C.O: barrier 74.4 ± 0.5 kcal/mol; ΔE = 18.5 ± 0.5 kcal/mol  (loss of water)
- CC(C)=C(C)Cl.O: barrier 78.5 ± 0.5 kcal/mol; ΔE = 16.2 ± 0.5 kcal/mol  (loss of water)
- C.CC(C)C(=O)Cl: barrier 87.9 ± 0.5 kcal/mol; ΔE = 5.2 ± 0.5 kcal/mol  (loss of methane)

---

Start: CCC1(C)C=NC=C1C#N
- CCC1=C(C#N)C=NC1C: barrier 34.9 ± 0.7 kcal/mol; ΔE = -4.8 ± 0.7 kcal/mol  ([1,5] shift of a group)
- CCC1=CN=CC1(C)C#N: barrier 47.1 ± 0.7 kcal/mol; ΔE = 3.8 ± 0.7 kcal/mol  ([1,5] shift of a group)
- CCC1(C#N)C=NC=C1C: barrier 47.4 ± 0.7 kcal/mol; ΔE = 3.3 ± 0.7 kcal/mol  ([1,5] shift of a group)
- C[C@@H]1[C@@H]2N=C[C@@H](C#N)[C@]12C: barrier 78.2 ± 2.1 kcal/mol; ΔE = 12.8 ± 0.7 kcal/mol
- CC[C@@]12C[C@@H]1N=C[C@H]2C#N: barrier 78.2 ± 0.7 kcal/mol; ΔE = 13.1 ± 0.7 kcal/mol

---

Start: CC1CCN=C1/C=C\O
- CC1CCN/C1=C\C=O: barrier 4.0 ± 0.6 kcal/mol; ΔE = -3.7 ± 0.6 kcal/mol  ([1,5] hydrogen shift)

---

Start: C[C@@H](S)[C@@H](C)C=S
- CC1[CH-][SH+]SC1C: barrier 33.9 ± 0.5 kcal/mol; ΔE = 29.0 ± 0.5 kcal/mol
- C/C=C\S.CC=S: barrier 35.6 ± 0.5 kcal/mol; ΔE = 22.1 ± 0.5 kcal/mol
- C/C=C(\C)S.C=S: barrier 51.4 ± 0.5 kcal/mol; ΔE = 26.1 ± 0.5 kcal/mol
- C[C@H]1CSS[C@@H]1C: barrier 53.5 ± 2.1 kcal/mol; ΔE = -20.8 ± 0.5 kcal/mol
- C/C(=C\S)C(C)S: barrier 61.5 ± 0.5 kcal/mol; ΔE = -2.8 ± 0.5 kcal/mol  ([1,3] hydrogen shift)
- C/C=C(\C)C=S.S: barrier 63.2 ± 0.5 kcal/mol; ΔE = 11.9 ± 0.5 kcal/mol  (loss of hydrogen sulfide)

---

Start: CC[C@@](O)(C[SiH3])[Si@H](C)S
- CCC(=O)C[SiH3].C[SiH-][SH2+]: barrier 65.3 ± 0.6 kcal/mol; ΔE = 68.6 ± 0.6 kcal/mol
- CCC(=O)[SiH](C)S.C[SiH3]: barrier 82.7 ± 0.6 kcal/mol; ΔE = 9.7 ± 0.6 kcal/mol
- CC.C[SiH](S)C(=O)C[SiH3]: barrier 85.8 ± 0.6 kcal/mol; ΔE = 10.4 ± 0.6 kcal/mol  (loss of ethane)

---

Start: C=CC(OC)C(C)=O
- C/C=C/C(C)=O.C=O: barrier 46.5 ± 0.3 kcal/mol; ΔE = 4.0 ± 0.3 kcal/mol  (loss of formaldehyde)
- C/C=C\C(C)=O.C=O: barrier 50.6 ± 0.3 kcal/mol; ΔE = 6.5 ± 0.3 kcal/mol  (loss of formaldehyde)
- C=C/C=C(\C)O.C=O: barrier 57.3 ± 0.3 kcal/mol; ΔE = 14.4 ± 0.3 kcal/mol  (loss of formaldehyde)
- COC1(C(C)=O)CC1: barrier 64.0 ± 0.3 kcal/mol; ΔE = 1.7 ± 0.3 kcal/mol
- C=C/C(OC)=C(/C)O: barrier 69.8 ± 0.3 kcal/mol; ΔE = 6.3 ± 0.3 kcal/mol  ([1,3] hydrogen shift)
- C=C1OCCC1OC: barrier 71.2 ± 2.0 kcal/mol; ΔE = -0.2 ± 0.3 kcal/mol

---

Start: C=C1C(=O)CN2[C@@H](C)[C@H]12
- C=C1C(=O)C[NH+]2[C-]1C2C: barrier 60.0 ± 0.6 kcal/mol; ΔE = 45.8 ± 0.6 kcal/mol  ([1,2] hydrogen shift)
- C=CC1NCC(=O)C1=C: barrier 71.5 ± 0.6 kcal/mol; ΔE = -4.4 ± 0.6 kcal/mol
- CC1=CC(C)N=CC1=O: barrier 72.7 ± 0.6 kcal/mol; ΔE = -23.5 ± 0.6 kcal/mol

---

Start: C[C@@H]1CC[C@@H](C)C1=S
- CC1=C(S)C(C)CC1: barrier 50.8 ± 0.6 kcal/mol; ΔE = 1.0 ± 0.6 kcal/mol
- C=CCCC(C)C=S: barrier 71.1 ± 0.6 kcal/mol; ΔE = 25.3 ± 0.6 kcal/mol

---

Start: C#CPC.O=NC=C=NO
- CPC1=C/C(=N\O)C=[N+]1[O-]: barrier 13.1 ± 0.7 kcal/mol; ΔE = -80.5 ± 0.7 kcal/mol  ([3+2] cycloaddition)